Easiest reactions found, calculated (electronic energies, gas phase; products apart; closed-shell steps only; from a machine-learned potential)

From S=C(Cl)N1CC1=S
- S=C1CN=C(Cl)S1: activation energy 18.4 ± 0.5 kcal/mol   ΔE -40.0 ± 0.5 kcal/mol  ([1,3] shift of a group)
- C=C1N=C(Cl)SS1: activation energy 31.5 ± 2.1 kcal/mol   ΔE -35.7 ± 0.5 kcal/mol  ([3,3] sigmatropic shift)
- S=C(Cl)/N=C1/CS1: activation energy 34.9 ± 2.1 kcal/mol   ΔE -11.9 ± 0.5 kcal/mol  ([1,3] shift of a group)
- S=C1CSC(Cl)=N1: activation energy 37.5 ± 0.5 kcal/mol   ΔE -39.4 ± 0.5 kcal/mol  ([1,3] shift of a group)

From CON(C)CC/N=C\F
- F.[C-]#[N+]CCN(C)OC: activation energy 51.2 ± 0.6 kcal/mol   ΔE 14.6 ± 0.6 kcal/mol  (loss of hydrogen fluoride)
- C=NCC/N=C\F.CO: activation energy 58.7 ± 0.6 kcal/mol   ΔE -15.8 ± 0.6 kcal/mol  (loss of methanol)
- C/N=C\C/N=C\F.CO: activation energy 61.2 ± 0.6 kcal/mol   ΔE -14.4 ± 0.6 kcal/mol  (loss of methanol)
- C=CN(C)OC.N=CF: activation energy 80.3 ± 0.7 kcal/mol   ΔE 16.6 ± 0.6 kcal/mol

From S[C@@H]1C[C@H]2CCC[C@@H]1C2
- S=CCC1CCCCC1: activation energy 73.2 ± 0.6 kcal/mol   ΔE 13.1 ± 0.6 kcal/mol
- C[C@H]1CCC[C@@H](C=S)C1: activation energy 80.3 ± 0.6 kcal/mol   ΔE 11.0 ± 0.6 kcal/mol